[3+2] cycloaddition: 10 computed examples (electronic energies, gas phase; relative to separate molecules; from a machine-learned potential)

(barrier, reaction energy; eV)
C=[O+][O-].COCC=C=O>>COC/C=C1\OCOO1  -0.16 ± 0.02  -2.31 ± 0.02
CC#CC(C)=C=O.O=[O+][O-]>>CC#CC1(C)OOOC1=O  0.17 ± 0.02  -3.04 ± 0.02
CC(=C=O)C=O.O=[O+][O-]>>CC1(C=O)OOOC1=O  0.35 ± 0.02  -2.70 ± 0.02
N#CCC=C=O.O=[O+][O-]>>O=C=CCC1=NOOO1  0.78 ± 0.05  -0.85 ± 0.05
C#[N+][O-].N#CCC=C=O>>N#CC/C=C1/OC=NO1  0.78 ± 0.03  -1.72 ± 0.03
C#[N+][O-].CC(=O)NCC=C=O>>CC(=O)NC/C=C1\OC=NO1  0.84 ± 0.03  -1.62 ± 0.03
C#[N+][O-].C=CCC=C=O>>C=CC/C=C1/OC=NO1  0.89 ± 0.03  -1.66 ± 0.03
C#[N+][O-].C=CCC=C=O>>C=CCC1ON=CC1=O  0.93 ± 0.03  -2.16 ± 0.03
C#[N+][O-].CC(=C=O)C=O>>CC1(C=O)ON=CC1=O  1.00 ± 0.03  -1.79 ± 0.03
CC=C=O.[N-]=[N+]=N>>CC1N=NNC1=O  1.01 ± 0.02  -1.80 ± 0.02